Computed barriers and reaction energies (electronic energies, gas phase; relative to separate molecules; ±0.5 kcal/mol)

C[OH:3].O[C:1](CS)=[O:2]>>C[O:3][C:1](O)(CS)[OH:2]
broken O3–H4; formed C1–O3, O2–H4
Ea = 39.5 kcal/mol, reaction energy -3.2 kcal/mol